Loss of hydrogen cyanide, calculated (gas phase, electronic energies; products apart; closed-shell steps only; ±3 kJ/mol)

barrier, reaction energy in kJ/mol
C=NC(CC)C(=O)CC → C#N.CC/C=C(\O)CC: 220, +54
C=NC/C(O)=C(\C)COC → C#N.C=C(O)C(C)COC: 192, -2
N#CCC#CCN → C#N.C=C=C=CN: 297, +122
CC1COCC/C1=N\C=N → C#N.CC1COCCC1=N: 250, +36
CC(=N)C(C)CCC=N → C#N.CCC(C)C(C)=N: 430, +34
C/C=N/C(C)(CC=N)OCO → C#N.C/C=N/C(C)(C)OCO: 442, +52
C=NSC(=N)C1(C)C=CO1 → C#N.CC1(C(N)=S)C=CO1: 161, -54
C=NOC(=C)CF → C#N.CC(=O)CF: 102, -164
C[C@H]1OC[C@@H]2C[C@H](PC=N)N21 → C#N.C[C@H]1OC[C@@H]2C[C@H](P)N21: 378, +43
CC(N)C(F)=C=NC#N → C#N.C/C(N)=C(\F)C#N: 267, -97